Computed reactant, transition state and product (electronic energies, gas phase; from a machine-learned potential, ±4 kJ/mol)

C[Si](CF)(CCN)N=O → C[Si]1(CF)CCNN1O

20
reactant, positions in Å
C -0.42 1.67 -1.79
Si 0.20 0.43 -0.55
C 1.18 -0.90 -1.47
F 0.29 -1.54 -2.35
C -1.17 -0.26 0.52
C -0.66 -0.59 1.93
N 0.62 -1.28 1.81
N 1.44 1.35 0.46
O 0.89 2.08 1.28
H -0.95 2.49 -1.29
H -1.12 1.19 -2.48
H 0.39 2.09 -2.37
H 1.60 -1.65 -0.80
H 1.98 -0.47 -2.06
H -2.01 0.43 0.57
H -1.53 -1.17 0.03
H -1.41 -1.15 2.49
H -0.48 0.34 2.46
H 0.48 -2.24 1.51
H 1.09 -1.33 2.71

20
transition state, 136 kJ/mol above the reactant
C -0.25 1.85 -1.28
Si 0.14 0.18 -0.59
C 0.83 -0.96 -1.92
F -0.20 -1.27 -2.83
C -1.21 -0.73 0.35
C -0.76 -0.67 1.80
N 0.74 -0.51 1.86
N 1.33 0.20 0.73
O 1.29 1.51 1.38
H -0.71 2.47 -0.52
H -0.91 1.76 -2.14
H 0.67 2.34 -1.59
H 1.20 -1.90 -1.51
H 1.65 -0.51 -2.49
H -2.20 -0.28 0.25
H -1.28 -1.76 -0.01
H -1.01 -1.55 2.39
H -1.17 0.21 2.30
H 1.24 -1.37 2.06
H 1.02 0.47 2.38

20
product, -36 kJ/mol relative to the reactant
C -0.44 1.81 -1.06
Si 0.07 0.11 -0.52
C 0.96 -0.79 -1.91
F 0.06 -0.99 -2.97
C -1.26 -0.93 0.29
C -0.88 -0.78 1.77
N 0.58 -0.69 1.92
N 1.16 0.09 0.88
O 1.37 1.43 1.36
H -1.01 2.31 -0.28
H -1.05 1.75 -1.96
H 0.44 2.42 -1.27
H 1.32 -1.77 -1.59
H 1.81 -0.23 -2.29
H -2.28 -0.60 0.09
H -1.19 -1.98 -0.02
H -1.23 -1.60 2.40
H -1.30 0.15 2.17
H 1.01 -1.60 1.87
H 2.26 1.38 1.74

Bond lengths, start to saddle to product (Å; atoms in order): N7–H20 1.01, 1.15, 2.67; N7–N8 3.08, 1.46, 1.42; O9–H20 3.70, 1.47, 0.96


Cn1[c-][n+](C)cc1OC(F)(F)F → Cc1nc(OC(F)(F)F)cn1C ([1,2] shift of a group)

19
reactant, positions in Å
C 1.66 0.12 -0.37
N 0.55 0.90 -0.23
C 0.60 2.34 -0.09
C -0.60 0.15 -0.25
C -0.26 -1.14 -0.41
N 1.13 -1.13 -0.48
C 1.93 -2.32 -0.66
O -1.83 0.75 -0.19
C -2.47 0.65 1.01
F -3.57 1.37 0.93
F -1.72 1.12 2.01
F -2.79 -0.60 1.31
H 0.19 2.64 0.88
H 1.64 2.63 -0.16
H 0.02 2.82 -0.88
H -0.86 -2.03 -0.48
H 2.97 -2.01 -0.61
H 1.72 -3.04 0.13
H 1.73 -2.77 -1.63

19
transition state, 240 kJ/mol above the reactant
C 1.52 0.31 -0.65
N 0.40 1.10 -0.91
C 1.21 1.71 0.64
C -0.71 0.30 -0.79
C -0.34 -0.98 -0.51
N 1.02 -0.94 -0.37
C 1.86 -2.08 -0.06
O -1.97 0.80 -1.04
C -2.79 0.86 0.03
F -3.90 1.45 -0.35
F -2.26 1.55 1.04
F -3.09 -0.35 0.51
H 1.65 1.08 1.40
H 1.89 2.46 0.27
H 0.26 2.12 0.98
H -0.92 -1.88 -0.44
H 2.86 -1.71 0.13
H 1.49 -2.59 0.83
H 1.89 -2.78 -0.89

19
product, -150 kJ/mol relative to the reactant
C 1.00 0.63 -0.01
N -0.03 1.30 -0.50
C 2.27 1.28 0.42
C -0.96 0.36 -0.75
C -0.54 -0.89 -0.43
N 0.74 -0.71 0.06
C 1.58 -1.78 0.53
O -2.16 0.71 -1.34
C -3.22 0.78 -0.51
F -4.25 1.22 -1.21
F -3.01 1.59 0.52
F -3.55 -0.42 -0.01
H 3.01 0.57 0.77
H 2.69 1.83 -0.41
H 2.07 1.99 1.22
H -1.00 -1.86 -0.50
H 2.57 -1.40 0.77
H 1.16 -2.23 1.43
H 1.68 -2.54 -0.24

Changing bonds at start, saddle and product (Å; atoms numbered as listed): N2–C3 1.45, 1.85, 2.47; C1–C3 2.48, 1.93, 1.49


C[SiH](C)C#COCO → C=O.C[SiH](C)C=C=O (loss of formaldehyde)

18
reactant, positions in Å
C -0.91 -0.66 -2.74
Si 0.05 0.43 -1.58
C -0.92 1.96 -1.13
C 0.43 -0.51 -0.06
C 0.66 -1.19 0.92
O 0.90 -1.89 1.98
C 1.29 -1.06 3.10
O 0.28 -0.21 3.50
H -1.83 -1.01 -2.26
H -0.33 -1.53 -3.03
H -1.18 -0.11 -3.64
H 1.32 0.84 -2.21
H -0.34 2.61 -0.47
H -1.17 2.53 -2.03
H -1.85 1.70 -0.63
H 2.19 -0.52 2.80
H 1.48 -1.76 3.91
H 0.19 0.48 2.84

18
transition state, 93 kJ/mol above the reactant
C -1.02 -0.55 -2.52
Si -0.01 0.51 -1.37
C -1.01 1.95 -0.73
C 0.54 -0.48 0.07
C 1.02 -1.47 0.66
O 1.42 -2.20 1.55
C 1.28 -0.86 3.02
O 0.40 -0.04 2.63
H -1.91 -0.92 -2.02
H -0.44 -1.41 -2.87
H -1.33 0.03 -3.40
H 1.18 1.02 -2.09
H -0.42 2.56 -0.04
H -1.33 2.59 -1.55
H -1.89 1.60 -0.20
H 2.34 -0.65 2.88
H 1.00 -1.60 3.77
H 0.45 0.03 1.48

18
product, -74 kJ/mol relative to the reactant
C -0.26 -0.57 -2.43
Si 0.04 0.92 -1.35
C -1.42 2.07 -1.35
C 0.39 0.33 0.37
C 0.43 -0.95 0.63
O 0.45 -2.10 0.79
C 1.25 -1.65 3.83
O 1.01 -0.54 3.41
H -1.14 -1.13 -2.10
H 0.59 -1.25 -2.43
H -0.43 -0.26 -3.46
H 1.22 1.66 -1.85
H -1.26 2.92 -0.68
H -1.60 2.46 -2.35
H -2.32 1.55 -1.02
H 1.16 -2.53 3.18
H 1.57 -1.82 4.87
H 0.56 0.99 1.21

Bond lengths, start to saddle to product (Å; atoms in order): O6–C7 1.45, 1.99, 3.17; O8–H18 0.96, 1.16, 2.72; C4–H18 3.08, 1.51, 1.08